Lowest calculated barriers found (gas phase, electronic energies; products in contact; ±0.8 kcal/mol)

reaction, barrier, reaction energy (kcal/mol)
[O-]CCCC(Cl)c1cccs1>>[Cl-].c1csc(C2CCCO2)c1,6.9,-40.1
[O-]CCCC(Cl)c1cccs1>>OCCC[C-](Cl)c1cccs1,7.9,0.7
[O-]CCCC(Cl)c1cccs1>>C=O.[Cl-].c1csc(C2CC2)c1,33.0,-12.7
[O-]CCCC(Cl)c1cccs1>>C1COC1.Cl[CH-]c1cccs1,56.0,38.9